Loss of acetaldehyde: 12 computed examples (electronic energies, gas phase; products apart; closed-shell steps only)

reaction energy in kcal/mol
CC(O)SC#CCN → CC=O.NCC#CS: 15.8 ± 0.6
C=COC(C)C(O)(O)NC → C=CC(O)(O)NC.CC=O: 9.2 ± 0.7
CC(O)SC#CCN → CC=O.NCC=C=S: 2.8 ± 0.6
C/C(=C\N)[C@H](C=O)[C@@H](C)O → C/C(=C\C=O)CN.CC=O: 17.4 ± 0.7
CC(=O)C(C)(P)CO → CC(=P)CO.CC=O: 26.8 ± 0.6
CC(=O)C(C)(P)CO → C=C(P)CO.CC=O: 29.1 ± 0.6
CC(C)[C@H](F)C[C@@H](C)O → CC(C)C(C)F.CC=O: 14.1 ± 0.6
CSN(S)C(C)=O → CC=O.CSN=S: 35.7 ± 2.1
CCN(O)[C@](C)(N)[C@@H](C)O → CC=O.CCN(O)C(C)N: 13.9 ± 0.7
C=C(Br)[C@](C)(OC)S[C@@H](C)O → C=C(Br)C(C)(S)OC.CC=O: 15.4 ± 0.8
COC(C)(O)C(C)=O → CC=O.COC(C)=O: 2.4 ± 0.3
CC(O)/C=C/C(=O)CN → C=CC(=O)CN.CC=O: 15.4 ± 0.6